Calculated reactions (gas phase, electronic energies; relative to separate molecules; machine-learned potential, ±2 kJ/mol)

**C=C=CC1CCC1.Cl**
1. C#CCC1CCC1.Cl; activation energy 140 kJ/mol
2. C/C(Cl)=C/C1CCC1; activation energy 150 kJ/mol  (addition)
3. C=CC(Cl)C1CCC1; activation energy 157 kJ/mol  (addition)
4. C/C(Cl)=C\C1CCC1; activation energy 158 kJ/mol  (addition)
5. C=C(Cl)CC1CCC1; activation energy 167 kJ/mol  (addition)
6. ClC/C=C\C1CCC1; activation energy 197 kJ/mol  (addition)
7. C=C(Cl)/C=C/CCC; activation energy 199 kJ/mol

* * *

**C=C=CC(F)F.Cl**
1. C#CCC(F)F.Cl; activation energy 155 kJ/mol
2. C/C(Cl)=C/C(F)F; activation energy 166 kJ/mol  (addition)
3. C=C(Cl)CC(F)F; activation energy 176 kJ/mol  (addition)
4. C/C(Cl)=C\C(F)F; activation energy 185 kJ/mol  (addition)
5. FC(F)/C=C\CCl; activation energy 200 kJ/mol  (addition)
6. C=CC(Cl)C(F)F; activation energy 209 kJ/mol  (addition)